Partners for Cc1ccc(CC(=O)Cl)cc1: lowest computed barriers found (gas phase, electronic energies; reactants and products apart; ±1 kcal/mol)

| partner | products | barrier (kcal/mol) | reaction energy (kcal/mol) |
|---|---|---|---|
| 1,3-butadiene | C=C[C@H]1C[C@H]2C=C(C)[C@@H]1C=C2CC(=O)Cl | 34.0 | 1.8 |
| hydrazine | Cc1ccc(CC(=O)NN)cc1.Cl | 9.5 | -15.8 |
| hydroxylamine | Cc1ccc(CC(O)(Cl)ON)cc1 | 35.7 | -10.0 |
| performic acid | CC1=CC=C(CC(=O)Cl)[C@H](OC=O)[C@@H]1O | 25.3 | -44.1 |
| ozone | CC1=C[C@H]2OOO[C@@]2(CC(=O)Cl)C=C1 | 12.8 | -25.0 |
| boron trifluoride | Cc1ccc(CC(F)(Cl)OB(F)F)cc1 | 24.8 | 4.7 |